Isomers, calculated energies in kcal/mol (gas phase, no zero-point energy; best shapes found; machine-learned potential, ±0.6 kcal/mol)

| isomer | energy |
|---|---|
| CN/C(=C\S)C(C)(C)CS | 0.0 |
| CNC(C=S)C(C)(C)CS | 0.3 |
| CN[C@H]1[C@@H](S)C[C@]1(C)CS | 3.2 |
| CNCC(C)(CS)CC=S | 4.1 |

| isomer | energy |
|---|---|
| CCC/C(F)=P/C | 0.0 |
| CC/C=C(\F)PC | 0.2 |
| CCC/C(F)=P\C | 2.0 |

| isomer | energy |
|---|---|
| C=C1C=NC(=S)C=C1N | 0.0 |
| CC1=C(N)C2=C(N=C1)S2 | 28.1 |
| C=C1C=NC2SC2=C1N | 34.6 |
| CC1=CNC2=C(S2)C1=N | 47.7 |
| CC1=CN=C2[SH+][C-]2C1=N | 76.1 |

| isomer | energy |
|---|---|
| CP(N)OC(=O)OCCl | 0.0 |
| CNPOC(=O)OCCl | 17.4 |
| CPNOC(=O)OCCl | 65.5 |

| isomer | energy |
|---|---|
| ClC1=CCCCC1 | 0.0 |
| C[C@H]1C=C[C@H](Cl)C1 | 3.5 |
| CC1C=C(Cl)CC1 | 4.0 |
| Cl[C@H]1CC[C@@H]2C[C@@H]21 | 9.7 |
| C=C(Cl)C=C(C)C | 18.2 |

| isomer | energy |
|---|---|
| S=C1CC=NN=C1Cl | 0.0 |
| S=C1N2N=CCC12Cl | 20.8 |
| C=C=N/N=C(/Cl)C=S | 28.5 |
| C=C/N=N\C(Cl)=C=S | 38.3 |